Hydrogen shift: 12 computed examples (gas phase, electronic energies; closed-shell steps only)

barrier in kcal/mol
CC1OBCCCS1>>CC1=[S+]CCC[BH2-]O1  43.5 ± 0.6
CSC1NSC(SCN)=C1N>>CSC1=C(N)[C-](SCN)[SH+]N1  53.4 ± 0.8
CN1OCC=CC1F>>C[NH+]1OC=C[CH-]C1F  62.0 ± 0.6
N#CC1CCNC1>>N#C[C-]1CC[NH2+]C1  63.7 ± 0.5
C/N=C1\C=CNC1>>C/N=C1/[CH-][NH+]=CC1  63.9 ± 0.6
COC1=C(Cl)NC(O)C1>>COC1CC(O)=[NH+][C-]1Cl  65.0 ± 0.7
COC1=C(Cl)NC(O)C1>>COC1=C(Cl)[NH2+]C(O)[CH-]1  67.7 ± 0.7
N#CC1CCNC1>>N#CC1[CH-]C[NH2+]C1  75.2 ± 0.5
C[C@@H]1C[C@@H]2CN1CN2>>C[C@@H]1C[C@@H]2[CH-]N1C[NH2+]2  76.0 ± 0.6
SCC1CCCN1>>SCC1C[CH-]C[NH2+]1  80.6 ± 0.5
CC(C)C1(F)CCCN1>>CC(C)C1(F)C[CH-]C[NH2+]1  81.4 ± 0.6
CCCC1=C(C)CCO1>>CCCC1=C(C)[CH-]C[OH+]1  85.0 ± 0.4